Lowest calculated barriers found (gas phase, no zero-point energy; relative to separate molecules; from a machine-learned potential, ±0.6 kcal/mol)

From O=C=NCC1CO1.P

| product | barrier (kcal/mol) | reaction energy (kcal/mol) |
|---|---|---|
| O=C(P)NCC1CO1 | 54.3 | -16.1 |
| O=CN(P)CC1CO1 | 55.9 | -17.8 |
| O/C(P)=N/CC1CO1 | 63.1 | -3.3 |
| PO/C=N/CC1CO1 | 66.4 | -4.8 |
| PO/C=N\CC1CO1 | 68.3 | -1.0 |